Calculated reactions (gas phase, electronic energies; relative to separate molecules; ±3 kJ/mol)

CC(C=[CH2:4])=[CH2:3].CS/[CH:1]=[CH:2]/CCl → CS[C@H:1]1[C@H:2](CCl)[CH2:4]C=C(C)[CH2:3]1 ([4+2] cycloaddition): formed C1–C3, C2–C4; ΔE -185 kJ/mol; barrier 96 kJ/mol

CO[CH:4]=[CH2:3].NC(/C=[CH:1]\CCl)=[O:2] → CO[C@@H:4]1[O:2]C(N)=C[C@@H:1](CCl)[CH2:3]1 ([4+2] cycloaddition): formed C1–C3, O2–C4; ΔE -86 kJ/mol; barrier 104 kJ/mol

CO[CH:4]=[CH2:3].NC(/C=[CH:1]\CCl)=[O:2] → CO[C@H:4]1[O:2]C(N)=C[C@@H:1](CCl)[CH2:3]1 ([4+2] cycloaddition): formed C1–C3, O2–C4; ΔE -83 kJ/mol; barrier 111 kJ/mol